Isomers, calculated energies in kcal/mol (gas phase, no zero-point energy; best shapes found; ±0.7 kcal/mol)

| isomer | energy |
|---|---|
| C#C/C=C1\COC1C(C)=N | 0.0 |
| C#CC[C@@]12CO[C@@H]1C(C)=N2 | 10.5 |
| C#CC#CCO/C=C(\C)N | 16.3 |